Calculated reactions, lowest barriers found (gas phase, no zero-point energy; reactants and products apart; closed-shell steps only; machine-learned potential)

Reactions of CC(C)c1cocn1
- C#[N+]/C(=C\[O-])C(C)C: Ea = 54.3 ± 0.6 kcal/mol   ΔE = 51.5 ± 0.6 kcal/mol  (ring opening)
- [C-]#[N+]/C(=C\O)C(C)C: Ea = 71.2 ± 0.6 kcal/mol   ΔE = 28.4 ± 0.6 kcal/mol
- C[C@H]1C[C@@H]2OCN=C12: Ea = 103.4 ± 0.6 kcal/mol   ΔE = 39.7 ± 0.6 kcal/mol
- CCCc1cocn1: Ea = 139.9 ± 0.6 kcal/mol   ΔE = 1.1 ± 0.6 kcal/mol

Reactions of C=Cc1cccc(C2CC2)c1
- C=C/C=C1/C=C(C=C)C=CC1: Ea = 77.9 ± 0.4 kcal/mol   ΔE = 17.5 ± 0.5 kcal/mol

Reactions of CC#CCNC.CC(C=O)N=O
- C/C=C(\CNC)O/C=C(/C)N=O: Ea = 36.3 ± 0.8 kcal/mol   ΔE = -24.8 ± 2.2 kcal/mol  (addition)

Reactions of CC(=O)O/C=C/c1cccc(C(N)=O)c1
- CC(=O)O/C=C/c1ccccc1.N=C=O: Ea = 81.2 ± 1.1 kcal/mol   ΔE = 17.9 ± 1.1 kcal/mol  (loss of isocyanic acid)

Reactions of CNCSC(CCl)N(C)O
- C/[N+]([O-])=C/CCl.CNCS: Ea = 32.0 ± 0.7 kcal/mol   ΔE = 18.8 ± 0.7 kcal/mol
- C=NC.CN(O)C(S)CCl: Ea = 42.0 ± 0.7 kcal/mol   ΔE = 19.0 ± 0.7 kcal/mol
- C=NC(CCl)SCNC.O: Ea = 62.2 ± 0.7 kcal/mol   ΔE = -19.7 ± 0.7 kcal/mol  (loss of water)

Reactions of OC/C=C/CS
- OCCC1CS1: Ea = 55.9 ± 0.4 kcal/mol   ΔE = -4.2 ± 0.4 kcal/mol
- C=CCO.C=S: Ea = 56.6 ± 2.0 kcal/mol   ΔE = 28.7 ± 0.4 kcal/mol
- C=CC(S)CO: Ea = 59.0 ± 2.0 kcal/mol   ΔE = -0.7 ± 0.4 kcal/mol  ([1,3] shift of a group)
- C=CC(O)CS: Ea = 67.5 ± 0.5 kcal/mol   ΔE = -1.1 ± 0.4 kcal/mol  ([1,3] shift of a group)
- C=C/C=C\O.S: Ea = 67.7 ± 0.5 kcal/mol   ΔE = 13.6 ± 0.4 kcal/mol  (loss of hydrogen sulfide)
- C=C/C=C/O.S: Ea = 69.7 ± 0.4 kcal/mol   ΔE = 13.3 ± 0.4 kcal/mol  (loss of hydrogen sulfide)
- SCCC1CO1: Ea = 72.6 ± 0.4 kcal/mol   ΔE = 10.5 ± 0.4 kcal/mol
- C=CCS.C=O: Ea = 76.4 ± 2.0 kcal/mol   ΔE = 19.9 ± 0.4 kcal/mol  (loss of formaldehyde)
- C=C=CCS.O: Ea = 81.0 ± 0.4 kcal/mol   ΔE = 22.7 ± 0.4 kcal/mol  (loss of water)
- C=C/C=C\S.O: Ea = 83.0 ± 0.4 kcal/mol   ΔE = 7.3 ± 0.4 kcal/mol  (loss of water)
- C=C/C=C/S.O: Ea = 83.4 ± 0.4 kcal/mol   ΔE = 7.1 ± 0.4 kcal/mol  (loss of water)